Easiest reactions found, calculated (gas phase, electronic energies; products apart)

reaction, barrier, reaction energy (kcal/mol)
C/C=C/C(CC)(CO)C(C)=S >> C=C[C@H]1[C@](CC)(CO)[C@]1(C)S  52.6 ± 0.8  +10.8 ± 0.8
C/C=C/C(CC)(CO)C(C)=S >> C=C1S[C@H](CC)[C@@]1(CC)CO  62.1 ± 2.1  -1.5 ± 0.8
C/C=C/C(CC)(CO)C(C)=S >> CC[C@]1(CO)C[C@H](C)CC1=S  67.0 ± 2.1  -20.1 ± 0.8
C/C=C/C(CC)(CO)C(C)=S >> C=C=S.CC/C=C(/CC)CO  70.2 ± 0.8  +29.9 ± 0.8
C/C=C/C(CC)(CO)C(C)=S >> C=C=S.CC/C=C(\CC)CO  72.0 ± 0.8  +28.8 ± 0.8
C/C=C/C(CC)(CO)C(C)=S >> CC[C@]1(C(C)=S)CO[C@@H](C)C1  72.8 ± 0.8  -10.9 ± 0.8
C/C=C/C(CC)(CO)C(C)=S >> C/C=C/[C@]1(CC)COS[C@H]1C  77.0 ± 0.8  +4.4 ± 0.8
C/C=C/C(CC)(CO)C(C)=S >> CC[C@H]1OC[C@]1(CC)C(C)=S  77.9 ± 0.8  +6.0 ± 0.8
C/C=C/C(CC)(CO)C(C)=S >> C.C/C=C/C1(CC)COC1=S  91.5 ± 0.8  +12.9 ± 0.8